[1,6] hydrogen shift, calculated barrier and reaction energy (gas phase, no zero-point energy; closed-shell steps only)

(barrier, reaction energy; kJ/mol)
CC(S)/C(O)=C(/S)CC#N | CC(S)/C([O-])=C(/S)CC#[NH+] | 253 ± 3 | 204 ± 3
CC(C)=C=NC(=N)N | C=C(C)[C]N=C(N)N | 253 ± 2 | 132 ± 2
C=C1C=CP(C)CC1 | C=P1=CC=C(C)CC1 | 314 ± 9 | 145 ± 2
CCC(=S)C(=O)OC(Br)CN | CC/C(S)=C(/[O-])OC(Br)C=[NH2+] | 282 ± 9 | 164 ± 10
C/C=C/OC(C)C(=S)CC | C/C=C(\[S-])C(C)/[O+]=C\CC | 194 ± 3 | 177 ± 3
C=CC(=S)C(C)(SC)P(C)Br | C=[S+]C(C)(/C([S-])=C\C)P(C)Br | 214 ± 9 | 197 ± 9